Calculated reactions (gas phase, electronic energies; closed-shell steps only; machine-learned potential, ±1.7 kJ/mol)

From CC[C@]12C[C@H]1CCC2(C)C

| product | barrier (kJ/mol) |
|---|---|
| CCC1=C(C)CCC1(C)C | 276 |
| CCC1(C)C=CCC1(C)C | 334 |
| CCC1=CCCCC1(C)C | 429 |